Easiest reactions found, calculated (gas phase, electronic energies; reactants and products apart; closed-shell steps only)

CC(=S)SN.NC(Cl)SN=S
  C=C(SN)SSNSC(N)Cl   Ea = 7 ± 1 kcal/mol   ΔE -25 ± 1 kcal/mol
  C[C@](S)(N[C@@H](Cl)SN=S)SN   Ea = 29 ± 2 kcal/mol   ΔE -7 ± 2 kcal/mol
  C[C@H](SN)SN1SN[C@@H](Cl)S1   Ea = 42 ± 1 kcal/mol   ΔE -9 ± 1 kcal/mol


C=C(C)c1ccccc1
  CC1=C2C=CC=CC2C1   Ea = 59 ± 1 kcal/mol   ΔE +42 ± 1 kcal/mol
  C=C1CC12C=CCC=C2   Ea = 99 ± 1 kcal/mol   ΔE +53 ± 1 kcal/mol
  C=C(C)[C@]12C=C[C@@H]3[C@H]1[C@@H]32   Ea = 104 ± 1 kcal/mol   ΔE +75 ± 1 kcal/mol
  C.C#Cc1ccccc1   Ea = 120 ± 1 kcal/mol   ΔE +34 ± 1 kcal/mol